Computed reactions and their energies (gas phase, electronic energies; reactants and products apart; closed-shell steps only; from a machine-learned potential)

[SiH3]C1(Cl)CCN1CCl
→ Cl.[SiH3]C1=CCN1CCl: energy change 26.3 ± 0.6 kcal/mol  (loss of hydrogen chloride)
→ Cl.[SiH2]=C1CCN1CCl: energy change 35.8 ± 0.6 kcal/mol  (loss of hydrogen chloride)
→ C=C([SiH3])Cl.C=NCCl: energy change 17.5 ± 0.6 kcal/mol  (retro-[2+2] cycloaddition)
→ [SiH2-]C1(Cl)CC[NH+]1CCl: energy change 48.4 ± 0.6 kcal/mol  ([1,3] hydrogen shift)
→ C=C.[SiH3]/C(Cl)=N/CCl: energy change 17.1 ± 0.6 kcal/mol  (retro-[2+2] cycloaddition)
→ C=NC([SiH3])(Cl)CCCl: energy change -6.8 ± 0.6 kcal/mol
→ C=C.[SiH3]/C(Cl)=N\CCl: energy change 20.7 ± 0.6 kcal/mol  (retro-[2+2] cycloaddition)


CCC#C[SiH2]C(C)(O)C#CN
→ CCC#C[SiH2]C1(C)O/C1=C/N: energy change 3.4 ± 0.8 kcal/mol


CC(CO)c1ccc(N)cc1
→ C/C=C1\C=CC(N)=CC1.C=O: energy change 51.2 ± 0.8 kcal/mol  (loss of formaldehyde)
→ C=C(C)c1ccc(N)cc1.O: energy change 9.5 ± 0.8 kcal/mol  (loss of water)
→ CC(CO)C1=CCC(=N)C=C1: energy change 28.7 ± 0.8 kcal/mol  ([1,3] hydrogen shift)


C#C/C=C/C=C.CC[C@@H]1C[C@@H]1Br
→ C#CC/C=C\CCC[C@@H]1C[C@@H]1Br: energy change -15.7 ± 0.8 kcal/mol  (addition)
→ C=CCC=C=C[C@]1(Br)C[C@H]1CC: energy change -21.0 ± 0.8 kcal/mol  (addition)
→ C=CCC=C=C[C@@H]1[C@H](Br)[C@@H]1CC: energy change -18.6 ± 0.8 kcal/mol  (addition)


C=C1OC(Cl)N=C1C
→ Cc1ncoc1CCl: energy change -10.8 ± 0.6 kcal/mol  ([1,5] shift of a group)
→ CC1(/N=C/Cl)CC1=O: energy change 37.2 ± 0.6 kcal/mol  ([3,3] sigmatropic shift)
→ Cc1nc(Cl)oc1C: energy change -11.0 ± 0.6 kcal/mol  ([1,5] hydrogen shift)
→ C=C1NC(Cl)OC1=C: energy change 9.2 ± 0.6 kcal/mol  ([1,3] hydrogen shift)


CC(CO)CCO
→ C=CC(C)CO.O: energy change 11.9 ± 0.3 kcal/mol  (loss of water)
→ C=C(C)CCO.O: energy change 9.9 ± 0.3 kcal/mol  (loss of water)
→ C=O.CCCCO: energy change 21.0 ± 0.3 kcal/mol  (loss of formaldehyde)
→ C=O.CC(C)CO: energy change 19.5 ± 0.3 kcal/mol  (loss of formaldehyde)
→ CCC(O)CCO: energy change -1.8 ± 0.3 kcal/mol
→ C=C.CC(O)CO: energy change 22.9 ± 0.3 kcal/mol  (loss of ethylene)